Calculated relative energies of isomers, kcal/mol (electronic energies, gas phase; best shapes found; ±0.6 kcal/mol)

| isomer | energy |
|---|---|
| C=C1CSC(=O)N=C1O | 0.0 |
| C=C1COC(=S)NC1=O | 0.6 |
| C=C1COC(=S)N=C1O | 17.0 |

| isomer | energy |
|---|---|
| C[C@H]1CC[C@H](Cl)[SiH2]1 | 0.0 |
| C[C@H]1C[C@H](CCl)[SiH2]1 | 15.4 |
| CC([SiH3])C/C=C/Cl | 22.2 |